Calculated reactions, lowest barriers found (electronic energies, gas phase; reactants and products apart; closed-shell steps only)

product, barrier, reaction energy (kcal/mol)

C[Si@@]1(C(=N)Cl)C[SiH2]C[C@H]1CBr
C[Si@@]1(Cl)C[SiH2]C[C@H]1CBr.[C-]#[NH+]	22.7 ± 0.8	-3.5 ± 0.8
Br.C=C1C[SiH2]C[Si]1(C)C(=N)Cl	58.3 ± 0.8	19.3 ± 0.8
C[C@@H]1C[Si@H](Br)C[Si@@]1(C)C(=N)Cl	70.0 ± 0.8	-36.0 ± 0.8
C[Si@@]1(/C=N\Cl)C[SiH2]C[C@H]1CBr	74.7 ± 0.8	27.7 ± 0.8
C[Si]1(C)C(Cl)=N[SiH2]CC1CBr	81.1 ± 0.8	-12.2 ± 0.8


CCNCC1(C)CN1C
CCNCC(C)/C=N\C	64.3 ± 2.1	-11.1 ± 0.6
C=NCC(C)CNCC	64.4 ± 2.1	-12.5 ± 0.6
CCNC/C(C)=C\NC	68.0 ± 0.6	-13.2 ± 0.6
C.C=NCC1(C)CN1C	86.8 ± 2.1	16.9 ± 0.6


C=C/C=C\OC.CCC=[N+]=[N-]
CC[C@@H]1N=NC[C@@H]1/C=C\OC	14.1 ± 0.8	-35.7 ± 0.8
C=C[C@@H]1N=N[C@H](CC)[C@@H]1OC	18.5 ± 0.8	-31.7 ± 0.8


O=C1CC2=NOC12[SiH3]
O=NC1=C([SiH3])C(=O)C1	18.0 ± 0.6	-30.2 ± 2.1
N#CCC(=O)C(=O)[SiH3]	20.4 ± 2.1	-92.6 ± 0.6
O=C1CC2=C([SiH3])ON12	24.6 ± 0.6	-3.0 ± 0.6
C=C=NOC([SiH3])=C=O	26.0 ± 0.6	-14.9 ± 0.6


ClC(CBr)=C1CC1
C=C(Cl)C(=C)CBr	54.6 ± 2.1	-18.2 ± 0.5
CC1=CC1(Cl)CBr	64.1 ± 0.5	5.9 ± 0.5
BrC=C=C1CC1.Cl	67.5 ± 0.6	31.6 ± 0.5
ClCCC#CCBr	71.3 ± 0.5	-3.0 ± 0.5
C=C/C=C(\Cl)CBr	76.1 ± 2.1	-19.6 ± 0.5


CN(C)SC=C=O
C=NC.O=CC=S	46.0 ± 0.5	17.4 ± 0.5
C#COSN(C)C	74.3 ± 0.7	42.9 ± 0.5


COCC(C)SC(=O)OC
C=CCOC.COC(O)=S	56.5 ± 0.7	33.1 ± 0.7
C/C=C\OC.COC(O)=S	57.1 ± 0.7	28.3 ± 0.7
C/C=C/OC.COC(O)=S	58.0 ± 0.7	27.0 ± 0.7
C=CCOC.COC(=O)S	70.8 ± 0.7	27.8 ± 0.7
COCC(C)OC.O=C=S	76.0 ± 0.7	10.2 ± 0.7
COC[C@@H]1C[C@@](O)(OC)S1	95.9 ± 0.7	20.2 ± 0.7


[N-]=[N+]=Cc1ccc(Cl)cc1
ClC1=CC2N=NC=C2C=C1	37.0 ± 0.7	21.0 ± 0.7